Calculated reaction energies (electronic energies, gas phase; ±0.6 kcal/mol)

Start: NC/C(C=O)=C1\CCN1
- NC/C(=C/O)C1=NCC1: ΔE 2.4 kcal/mol
- OC1NC/C1=C1\CCN1: ΔE 24.7 kcal/mol
- NC/C(=C/O)[C@@]12C[C@@H]1N2: ΔE 45.3 kcal/mol